Isomers by computed energy, eV (gas phase, no zero-point energy; best shapes found)

N#CC1(Cl)CCN1C=C=O < O=C1/C=N\CCC(Cl)=C=N1 < O=C1/C=N/CCC(Cl)=C=N1
0.00, 0.03 ± 0.03, 0.85 ± 0.03

---

CC(Br)CCC#N < CCC(C)(Br)C#N < CC1(Br)CCC1=N < CC1(C(=N)Br)CC1 < CC1(Br)CC=C1N < CC1(CBr)CC1=N
0.00, 0.17 ± 0.02, 0.94 ± 0.02, 0.97 ± 0.02, 1.04 ± 0.02, 1.69 ± 0.02

---

CC(C)=N/N=C(/Br)C#N < C=C(C)/N=N/C(Br)C#N < C=C(C)/N=[NH+]/[C-](Br)C#N
0.00, 0.48 ± 0.03, 1.04 ± 0.03

---

CC#CC(C)CC=N < CC#C/C(C)=C/CN < CC#C/C(C)=C/NC < CC=C=C(C)C1CN1 < CCC1=C(C)C2CN12
0.00, 0.16 ± 0.02, 0.21 ± 0.02, 0.69 ± 0.02, 0.85 ± 0.03

---

C=C1C=CC(C)O1 < C=C/C=C\C(C)=O < CC1C=CC=CO1 ≈ C=C1C=CCCO1 < CC1=C[C@@H]2C[C@@H]2O1 < CC(=O)CC1C=C1
0.00, 0.06 ± 0.01, 0.10 ± 0.01, 0.10 ± 0.01, 0.55 ± 0.01, 1.65 ± 0.01

---

C[C@@H]1CNC[C@@H]1CO < C/C=C(/CO)CNC < CCC1(CO)CN1C
0.00, 0.78 ± 0.02, 1.13 ± 0.02

---

C=C1SC1(N)C(C)(C)OCS < CC(C)(OCS)/C(N)=C1/CS1 < CS[C]C(=N)C(C)(C)OCS
0.00, 0.03 ± 0.03, 1.48 ± 0.03

---

C/N=C\C=N\C=O < CN=C=CNC=O < CN=C=C/N=C/O
0.00, 0.01 ± 0.02, 0.39 ± 0.02

---

C=C(N)C(=C)C(C)O < CC(O)C1=C(N)CC1 < CCC(=C=N)C(C)O
0.00, 0.20 ± 0.02, 0.26 ± 0.02

---

N=C(N)/N=C(\CO)CS < NC(N)=NC1(CS)CO1 < N=C(N)NC1(CS)CO1 < N=C([NH3+])[N-]C1(CS)CO1
0.00, 0.32 ± 0.03, 0.53 ± 0.03, 1.75 ± 0.03